Isomers, calculated energies in kcal/mol (electronic energies, gas phase; best shapes found; ±0.6 kcal/mol)

isomer,energy
O=C(/C=C(\O)CC1CC1)CCl,0.0
O=C(/C=C(\O)CCl)CC1CC1,0.8
O[C@H](/C=C1/C[C@@H]2C[C@@H]2O1)CCl,16.8

isomer,energy
N#CCC1=CCC=C1,0.0
N#CCC1C=CC=C1,1.4
N#C/C=C\C1C=CC1,28.8
N#CC[C@@H]1[C@H]2C=C[C@H]21,47.4
N#CCCC1=CC=C1,63.5
N=C=C[C@H]1[C@@H]2C=C[C@H]12,73.6